Lowest calculated barriers found (gas phase, no zero-point energy; reactants and products apart; closed-shell steps only)

**CC1=C(N)N2CC2=C1**

| product | reaction energy (eV) | barrier (eV) | kind |
|---|---|---|---|
| C=C1C=C(C)C(N)=N1 | -2.33 ± 0.02 | 0.24 ± 0.02 | ring opening |
| CC1=CC2=CN2C1N | 1.57 ± 0.02 | 2.59 ± 0.03 | [1,5] hydrogen shift |

* * *

**C=C(CN)C(=O)C(C)=S**

| product | reaction energy (eV) | barrier (eV) | kind |
|---|---|---|---|
| C=C1CN[SH+]C(C)=C1[O-] | 1.53 ± 0.03 | 2.45 ± 0.09 |  |
| C=C=C(O)C(C)=S.C=N | 1.74 ± 0.03 | 2.49 ± 0.03 |  |
| CC(=S)C(=O)C1(C)CN1 | 0.33 ± 0.03 | 3.34 ± 0.03 |  |

* * *

**FCC1CC/C1=N\C(=S)S**

| product | reaction energy (eV) | barrier (eV) | kind |
|---|---|---|---|
| FCC1CC/C1=[NH+]\C(=S)[S-] | 0.42 ± 0.03 | 1.25 ± 0.03 | [1,3] hydrogen shift |
| FCC1CC=C1N=C=S.S | 0.55 ± 0.03 | 2.19 ± 0.03 | loss of hydrogen sulfide |
| C=C1N=C(S)SCC1CF | -0.78 ± 0.03 | 2.29 ± 0.03 | [1,5] shift of a group |
| FC/C=C1/CCSC(S)=N1 | -0.78 ± 0.03 | 2.43 ± 0.09 | [1,5] shift of a group |
| FC/C=C1\CCSC(S)=N1 | -0.69 ± 0.03 | 2.57 ± 0.09 | [1,5] shift of a group |
| FC[C@@H]1CC[C@@H]1N1SC1=S | 1.08 ± 0.03 | 2.77 ± 0.09 |  |

* * *

**NCC(N)(O)F**

| product | reaction energy (eV) | barrier (eV) | kind |
|---|---|---|---|
| F.NCC(N)=O | -0.03 ± 0.02 | 1.12 ± 0.02 | loss of hydrogen fluoride |
| N.NCC(=O)F | 0.30 ± 0.02 | 1.62 ± 0.02 | loss of ammonia |
| F.N=C(O)CN | 0.49 ± 0.02 | 1.80 ± 0.02 | loss of hydrogen fluoride |
| N=C(F)CN.O | 0.74 ± 0.02 | 2.70 ± 0.02 | loss of water |
| N/C=C(/N)F.O | 1.21 ± 0.02 | 3.25 ± 0.02 | loss of water |

* * *

**CCC1(C)C=C(C)C1=S**

| product | reaction energy (eV) | barrier (eV) | kind |
|---|---|---|---|
| CC/C(C)=C\C(C)=C=S | 0.16 ± 0.03 | 1.42 ± 0.03 | ring opening |
| CC/C(C)=C/C(C)=C=S | 0.13 ± 0.03 | 1.44 ± 0.03 | ring opening |
| C=C.CC1=CC(C)C1=S | 1.25 ± 0.03 | 2.68 ± 0.03 | loss of ethylene |
| CC1=C(S)[C@@]2(C)[C@H](C)[C@@H]12 | 0.98 ± 0.03 | 3.16 ± 0.09 |  |

* * *

**C=C/C(S)=N\SC(N)O**

| product | reaction energy (eV) | barrier (eV) | kind |
|---|---|---|---|
| C=C/C(S)=N\S.NC=O | 0.08 ± 0.03 | 1.10 ± 0.03 |  |
| C=CC(=S)NSC(N)O | -0.24 ± 0.03 | 1.27 ± 0.03 | [1,3] hydrogen shift |
| C=C/C(S)=N\S.N=CO | 0.54 ± 0.03 | 1.38 ± 0.03 |  |
| C=C/C(S)=N\SC=N.O | 0.41 ± 0.03 | 2.37 ± 0.03 | loss of water |

* * *

**CC(=O)C(C)/C=C/C=O**

| product | reaction energy (eV) | barrier (eV) | kind |
|---|---|---|---|
| CC(=O)[C@@H]1C[C@H]1/C=C\O | 0.51 ± 0.02 | 2.49 ± 0.02 |  |
| C/C=C\C=C/OC(C)=O | -0.12 ± 0.02 | 2.58 ± 0.02 | [1,5] shift of a group |
| C/C=C\CC=O.C=C=O | 1.36 ± 0.02 | 2.93 ± 0.02 | loss of ketene |
| CC(=O)C(C)C=C=CO | 1.04 ± 0.02 | 3.10 ± 0.02 | [1,3] hydrogen shift |
| CC(=O)[C@@H]1C[C@H]1CC=O | 0.22 ± 0.02 | 3.88 ± 0.02 |  |

* * *

**CN/C=C(\C)N.COC(=S)CF**

| product | reaction energy (eV) | barrier (eV) | kind |
|---|---|---|---|
| CN[C@@H](S[C@@H](CF)OC)C(C)=N | -0.56 ± 0.04 | 1.21 ± 0.04 | addition |
| C=C(N)[C@@H](NC)S[C@H](CF)OC | -0.43 ± 0.04 | 1.24 ± 0.04 | addition |
| COC(CF)SN(C)/C=C(\C)N | -0.02 ± 0.04 | 2.36 ± 0.04 | addition |
| CNC(COC(=S)CF)[C-](C)[NH3+] | 1.52 ± 0.04 | 3.20 ± 0.04 | addition |